Partners for FC(F)(F)/C=C/CCl: lowest calculated barriers found (gas phase, no zero-point energy; relative to the pair in contact; products in contact; from a machine-learned potential, ±0.8 kcal/mol)

| partner | products | barrier (kcal/mol) | reaction energy (kcal/mol) |
|---|---|---|---|
| cyanomethanide | N#CCC/C=C/C(F)(F)F.[Cl-] | 2.4 | -58.2 |
| fluoride | F.FC(F)(F)/C=C/[CH-]Cl | 0.4 | -0.8 |
| hydroxide | FC(F)(F)/[C-]=C/CCl.O | 2.7 | -3.0 |
| nitronium | FC(F)(F)[C@H]1ON=[O+][C@@H]1CCl | 15.3 | -28.3 |
| acetylium | CC(=O)F.F[C+](F)/C=C/CCl | 16.7 | 3.8 |